Loss of methanol, calculated reaction energy and barrier (gas phase, electronic energies; products apart; closed-shell steps only; ±0.7 kcal/mol)

reaction energy, barrier in kcal/mol
CO[C@@](C)(F)O[C@@H](O)CBr>>C=C(F)OC(O)CBr.CO  34.5  79.5
C=C(OC)C(N)OC>>C=C(C=N)OC.CO  16.5  52.8
CO[C@@H](CBr)[C@@H](C)Cl>>CC(Cl)/C=C/Br.CO  19.6  70.8
C=C(C)C(C)(NC)OC>>C=C(C)/C(C)=N/C.CO  10.5  47.0
COC(F)(C#CO)C(C)=O>>CC(=O)C(F)=C=C=O.CO  -2.1  45.4
C=C(OC)C(N)/C(C)=N/N>>C=C=C(N)/C(C)=N/N.CO  26.3  85.9